[1,3] shift of a group, calculated barrier and reaction energy (electronic energies, gas phase; closed-shell steps only; machine-learned potential)

(barrier, reaction energy; kcal/mol)
- CC#CC1(F)CO1 → CC(F)=C=C1CO1: 65.5 ± 0.5, 12.8 ± 0.5
- CC1C=C(SCF)N1 → C[C@@H]1NC(=S)[C@H]1CF: 69.6 ± 2.1, -27.2 ± 0.6
- CCN(O)C(N)=C=O → CC/N=C(\N)C(=O)O: 29.2 ± 0.6, -77.9 ± 0.6
- C=C1ONCN(O)C1=C=O → C=C1ONCN=C1C(=O)O: 29.2 ± 0.8, -63.5 ± 0.7
- CC(C)=CN(C)C(C)(C)C → CC(C)(C)/C=N/C(C)(C)C: 83.3 ± 2.1, -15.2 ± 0.7
- N=C=C(O)CS → C=C(O)C(=N)S: 46.6 ± 0.4, -23.5 ± 0.4